Isomers by computed energy, kcal/mol (gas phase, electronic energies; best shapes found)

isomer,energy
CC1=CCN=C1Br,0.0
C=C=C(C)C(=N)Br,30.2 ± 0.5
C#C/C(C)=C(/N)Br,34.6 ± 0.5
C=C=C(C)/C=N\Br,52.0 ± 0.5

---

isomer,energy
C=C(CCC)/C(O)=C/N,0.0
C[C@H]1C[C@]1(C)/C(O)=C/N,7.2 ± 0.6
CCCC1=C(O)C(N)C1,9.5 ± 0.6
CCC/C(C)=C(/[O-])C=[NH2+],12.2 ± 0.6

---

isomer,energy
CC(=O)/N=C(/N)CC(C)N,0.0
C[C@]1(O)C[C@H](N)CC(N)=N1,0.9 ± 0.7
C[C@]1(O)C[C@H](N)CC(=N)N1,2.9 ± 0.7
CC(=O)CC(N)CC(=N)N,8.6 ± 0.7
C/C(N)=N\C(C)(O)CC=N,21.7 ± 0.7

---

isomer,energy
CC1(c2ccccc2)OCCO1,0.0
CC(OCC=O)c1ccccc1,9.0 ± 0.5
C=C(OCCO)c1ccccc1,13.0 ± 0.5
C/C(OCC=O)=C1\C=CC=CC1,38.4 ± 0.5

---

isomer,energy
C[C@H](CON)[C@H]1NCNN1,0.0
CC(/C=N/NCN)CON,2.8 ± 0.7
C=NN[C@H](N)[C@H](C)CON,4.3 ± 0.7
CC(/C=N\CNN)CON,11.8 ± 0.7
C[C-](CON)C1NNC[NH2+]1,64.6 ± 0.7

---

isomer,energy
C[C@]12C[C@](C)(O)[C@H](CO1)O2,0.0
CC(=O)C1COC(C)(C)O1,0.4 ± 0.4
CC(=O)CC1(C)OCCO1,3.1 ± 0.4
C/C(O)=C/C1(C)OCCO1,8.8 ± 0.4
C/C(O)=C\C1(C)OCCO1,15.0 ± 0.4
C=C(CC(C)=O)OCCO,16.1 ± 0.4

---

isomer,energy
CC/C(C)=C(\C)C=S,0.0
CC/C(C)=C(/C)C=S,0.1 ± 0.6
CCC1(C)SC=C1C,1.5 ± 0.6
C/C=C(\C)C(C)C=S,5.7 ± 0.6

---

isomer,energy
C#CC(C)[O-],0.0
[C-]#CC(C)O,0.5 ± 0.2
[CH-]=C=C(C)O,11.5 ± 0.2
CC1[C-]=CO1,21.6 ± 0.2
C#CC([CH2-])O,24.5 ± 0.2

---

isomer,energy
C[C@]12CC[C@](C=O)(O1)PC2,0.0
CCC1(C)CP=C(C=O)O1,6.2 ± 0.7
C/C=C(/C)CPC(=O)C=O,19.9 ± 0.7
C/C=C(\C)CPC(=O)C=O,21.1 ± 0.7
C=C(CC)CPC(=O)C=O,21.7 ± 0.7
CCC1(C)CPC(=C=O)O1,22.0 ± 0.7
CCC(C)(O)CP=C=C=O,29.4 ± 0.7
C/C=C(/C)CPC(O)=C=O,32.6 ± 0.7

---

isomer,energy
CNC(C)/C(O)=C\SC,0.0
CO/C(=C/SC)C(C)N,7.5 ± 0.6
CO[C@]1(CSC)N[C@@H]1C,19.5 ± 0.6
CO[C@]1(CSC)N[C@H]1C,19.8 ± 0.6